[R]C=O with hydrogen cyanide (addition): computed barriers for 8 substituents R (electronic energies, gas phase; relative to separate molecules; closed-shell steps only; lowest routes found; from a machine-learned potential)

R = dimethylphosphino: C#N.CP(C)C=O → [C-]#[N+]C(O)P(C)C

barrier, kcal/mol
C#N.CC(=O)CC=O → [C-]#[N+]C(O)CC(C)=O: 46.0 ± 0.6
C#N.CP(C)C=O → [C-]#[N+]C(O)P(C)C: 52.1 ± 0.5
C#N.CC=O → [C-]#[N+]C(C)O: 51.1 ± 0.4
C#N.O=CC1CO1 → [C-]#[N+][C@H](O)[C@@H]1CO1: 50.9 ± 0.5
C#N.O=CC(F)(F)F → [C-]#[N+]C(O)C(F)(F)F: 58.6 ± 0.6
C#N.O=CCCl → [C-]#[N+]C(O)CCl: 56.2 ± 0.5
C#N.C=O → [C-]#[N+]CO: 51.0 ± 0.3
C#N.O=CF → [C-]#[N+]C(O)F: 66.6 ± 0.4